Reactions found by calculation (gas phase, electronic energies; reactants and products apart; closed-shell steps only)

reactant: Cl[C:1]#C[C:2]12O[S+:4]1[CH-:3]2.O[C@@]1(Cl)C[C@H:5]1F
product: O[C@@]1(Cl)C[C@:5]1(F)[C@H:3]1[C:2](=C=[CH:1]Cl)O[S:4]1
bonds: broken C2-S4, C5-H6; formed C1-H6, C3-C5
barrier: 57 ± 2 kcal/mol
reaction energy: -26 ± 1 kcal/mol

reactant: Cl[C:1]#C[C:2]12O[S+:4]1[CH-:3]2.O[C@]1(Cl)[C@H](F)[CH2:5]1
product: O[C@]1(Cl)[C@H](F)[C@@H:5]1[C@H:3]1[C:2](=C=[CH:1]Cl)O[S:4]1
bonds: broken C2-S4, C5-H6; formed C1-H6, C3-C5
barrier: 57 ± 1 kcal/mol
reaction energy: -26 ± 1 kcal/mol

reactant: Cl[C:1]#C[C:2]12O[S+:4]1[CH-:3]2.O[C@]1(Cl)[C@H](F)[CH2:5]1
product: O[C@]1(Cl)[C@H](F)[C@@H:5]1[C@@H:3]1[C:2](=C=[CH:1]Cl)O[S:4]1
bonds: broken C2-S4, C5-H6; formed C1-H6, C3-C5
barrier: 59 ± 1 kcal/mol
reaction energy: -26 ± 1 kcal/mol

reactant: Cl[C:1]#C[C:2]12O[S+:4]1[CH-:3]2.O[C@]1(Cl)[C@H](F)[CH2:5]1
product: O[C@]1(Cl)[C@H](F)[C@@H:5]1[C:1](Cl)=C=[C:2]1O[S:4][CH2:3]1
bonds: broken C2-S4, C5-H6; formed C1-C5, C3-H6
barrier: 61 ± 1 kcal/mol
reaction energy: -24 ± 1 kcal/mol

reactant: CCC(=[O:1])[O:2][N:3](CN)[CH2:4]C
product: C/[CH:4]=[N:3]/CN.CCC([OH:1])=[O:2]
bonds: broken O2-N3, C4-H5; formed O1-H5
barrier: 39 ± 1 kcal/mol
reaction energy: -24 ± 1 kcal/mol

reactant: CCC(=[O:1])[O:2][N:3](CC)[CH2:4]N
product: CC/[N:3]=[CH:4]\N.CCC([OH:1])=[O:2]
bonds: broken O2-N3, C4-H5; formed O1-H5
barrier: 40 ± 1 kcal/mol
reaction energy: -32 ± 1 kcal/mol

reactant: CCC(=[O:1])[O:2][N:3](CC)[CH2:4]N
product: CC/[N:3]=[CH:4]/N.CCC([OH:1])=[O:2]
bonds: broken O2-N3, C4-H5; formed O1-H5
barrier: 44 ± 1 kcal/mol
reaction energy: -33 ± 1 kcal/mol

reactant: CCC(=O)[O:1][N:2](CN)[CH2:3]C
product: C/[CH:3]=[N:2]\CN.CCC(=O)[OH:1]
bonds: broken O1-N2, C3-H4; formed O1-H4
barrier: 58 ± 1 kcal/mol
reaction energy: -22 ± 1 kcal/mol

reactant: CCC(=O)O[N:1](CC)[CH2:2][NH2:3]
product: CCC(=O)O[NH:1]CC.[CH2:2]=[NH:3]
bonds: broken N1-C2, N3-H4; formed N1-H4
barrier: 61 ± 1 kcal/mol
reaction energy: 20 ± 1 kcal/mol

reactant: C=C[C@@:1]12CCN[C@@H:2]1C2=S
product: C=C[C:1]1=C([S-])[CH:2]=[NH+]CC1
bonds: broken C1-C2
barrier: 17 ± 1 kcal/mol
reaction energy: -17 ± 1 kcal/mol